Calculated reaction energies (electronic energies, gas phase; reactants and products apart; closed-shell steps only; ±0.6 kcal/mol)

C=C=CP(C)CC
→ C#CC.C=PCC: ΔE 31 kcal/mol
→ C#CC.C/C=P\C: ΔE 29 kcal/mol
→ C=C.C=C/C=P\C: ΔE 17 kcal/mol  (loss of ethylene)


CC(=S)C1(O)CBC=N1
→ C=C(/N=C\BO)C(C)=S: ΔE -22 kcal/mol
→ C=C=S.OC1=NCBC1: ΔE 19 kcal/mol
→ CC(=S)C1=CBC=N1.O: ΔE 22 kcal/mol  (loss of water)
→ C=C1SN2CBCC12O: ΔE 16 kcal/mol


CO[C@H]1O[Si@@]1(C)N
→ [CH]O[Si](C)(N)OC: ΔE 2 kcal/mol
→ CO[C]O[SiH](C)N: ΔE 8 kcal/mol
→ C=[Si](N)C(O)OC: ΔE 42 kcal/mol


C=CCC#CC(CC)N=C
→ C#N.C=CCC=C=CCC: ΔE 2 kcal/mol  (loss of hydrogen cyanide)
→ C=NC(=C=C1CC1C)CC: ΔE 12 kcal/mol
→ C=C.C=CCC=C=CN=C: ΔE 28 kcal/mol  (loss of ethylene)
→ C=CCC#C[C-](CC)[NH+]=C: ΔE 22 kcal/mol  ([1,2] hydrogen shift)
→ C=CCC1=CC(CC)=NC1: ΔE -43 kcal/mol
→ C#C.C=C=CC(CC)N=C: ΔE 39 kcal/mol  (loss of acetylene)
→ C=C[C@H]1C=C1[C@H](CC)N=C: ΔE 17 kcal/mol


CC(C)=C(Cl)[SiH](C)N
→ CC(C)=CCl.C[SiH]=N: ΔE 53 kcal/mol
→ CC(C)[C@]1(Cl)N[Si@H]1C: ΔE 29 kcal/mol


CC1=CC(N)N1.NN/C(F)=C/S
→ C[C@]1([C@@](F)(C=S)NN)C[C@H](N)N1: ΔE -29 kcal/mol  (addition)
→ CC1=N[C@H](N)[C@H]1[C@@H](S)[C@H](F)NN: ΔE -39 kcal/mol  (addition)


CCP1CCO1.N#C[C]NC#N
→ CCP(C#N)CCO.N#CC#N: ΔE -54 kcal/mol


C[C@@H]1[C@@H](F)CC[C@H]1F
→ CC1=CCCC1F.F: ΔE 10 kcal/mol  (loss of hydrogen fluoride)
→ C[C@H]1C=CC[C@@H]1F.F: ΔE 12 kcal/mol  (loss of hydrogen fluoride)
→ C[C@H]1CC[C@H](F)[C@@H]1F: ΔE 2 kcal/mol
→ C=C[C@H](C)[C@@H](F)CF: ΔE 20 kcal/mol